Computed reactions and their energies (gas phase, electronic energies; products apart; ±0.02 eV)

[BH3-][S+]=C=NCCOC
1. BS/C=N/CCOC; ΔE -0.97 eV  ([1,3] hydrogen shift)
2. B/C(S)=N\CCOC; ΔE +0.18 eV
3. [BH3-][S+](C)C1=NCCO1; ΔE -0.73 eV
4. CO.[BH3-][S+]=C=NC=C; ΔE +0.78 eV  (loss of methanol)

NC1=C/C(=C(/O)S)N1
1. N=C(N)C=C=C(O)S; ΔE -0.37 eV  (ring opening)
2. NC1=[NH+]/C(=C(\O)[S-])C1; ΔE +0.04 eV  ([1,4] hydrogen shift)